Calculated reactions, lowest barriers found (gas phase, electronic energies; products in contact; from a machine-learned potential, ±0.7 kcal/mol)

{"reactant": "C#C/C(CB(O)O)=N\\[OH2+]", "reactions_kcal_mol": [{"product": "C=C1[OH+]B(O)C/C1=N/O", "barrier": 13.4, "reaction_energy": -19.7}, {"product": "C#CC1=N[OH+]B(O)C1.O", "barrier": 20.7, "reaction_energy": 0.2, "type": "loss of water"}, {"product": "C#C/C(CB(O)O)=[NH+]\\O", "barrier": 24.9, "reaction_energy": -29.6}]}